Calculated reactions, lowest barriers found (gas phase, no zero-point energy; reactants and products apart; closed-shell steps only)

Reactant: CC(=O)/C=C/c1ccco1.CO
Product: COC(C)(O)/C=C/c1ccco1
Barrier: 35.0 ± 0.5 kcal/mol
Reaction energy: -8.2 ± 0.5 kcal/mol

Reactant: CC(=O)/C=C/c1ccco1.CO
Product: COC1C=C(/C=C/C(C)=O)OC1
Barrier: 59.0 ± 0.6 kcal/mol
Reaction energy: 1.3 ± 0.5 kcal/mol

Reactant: CC(=O)/C=C/c1ccco1.CO
Product: COC(Cc1ccco1)C(C)=O
Barrier: 59.4 ± 0.5 kcal/mol
Reaction energy: -10.6 ± 0.5 kcal/mol

Reactant: CC(=O)/C=C/c1ccco1.CO
Product: C.COC(=O)/C=C/c1ccco1
Barrier: 68.5 ± 0.5 kcal/mol
Reaction energy: -15.3 ± 0.5 kcal/mol

---

Reactant: C=CC(=O)C[Si](C)(C)C.P
Product: C[Si](C)(C)CC(=O)CCP
Barrier: 38.5 ± 0.7 kcal/mol
Reaction energy: -24.6 ± 0.7 kcal/mol

Reactant: C=CC(=O)C[Si](C)(C)C.P
Product: C=CC(O)(P)C[Si](C)(C)C
Barrier: 44.9 ± 2.1 kcal/mol
Reaction energy: -4.0 ± 0.7 kcal/mol

---

Reactant: C=CC(=O)C[SiH3].c1c[nH]cn1
Product: O=C(C[SiH3])[C@H]1C[C@@H]2C=N[C@H]1N2
Barrier: 16.2 ± 0.8 kcal/mol
Reaction energy: -5.9 ± 0.8 kcal/mol

Reactant: C=CC(=O)C[SiH3].c1c[nH]cn1
Product: [SiH3]CC1=CC[C@H]2NC=N[C@H]2O1
Barrier: 29.9 ± 0.8 kcal/mol
Reaction energy: -6.7 ± 0.8 kcal/mol

Reactant: C=CC(=O)C[SiH3].c1c[nH]cn1
Product: C=CC(=O)C[SiH2]C1N=CCN1
Barrier: 42.2 ± 0.8 kcal/mol
Reaction energy: 0.8 ± 0.8 kcal/mol

Reactant: C=CC(=O)C[SiH3].c1c[nH]cn1
Product: CC(C(=O)C[SiH3])n1ccnc1
Barrier: 52.3 ± 0.8 kcal/mol
Reaction energy: -21.1 ± 0.8 kcal/mol

---

Reactant: C#CC/C=C/C(C)=O.O=[O+][O-]
Product: C#CC[C@H]1OOO[C@@H]1C(C)=O
Barrier: 4.6 ± 0.5 kcal/mol
Reaction energy: -54.6 ± 0.4 kcal/mol

Reactant: C#CC/C=C/C(C)=O.O=[O+][O-]
Product: CC(=O)/C=C/CC1=COOO1
Barrier: 9.2 ± 0.5 kcal/mol
Reaction energy: -62.8 ± 0.5 kcal/mol

Reactant: C#CC/C=C/C(C)=O.O=[O+][O-]
Product: C#CC(/C=C/C(C)=O)OOO
Barrier: 20.6 ± 2.0 kcal/mol
Reaction energy: -40.4 ± 0.4 kcal/mol

---

Reactant: CS(=O)CC(=O)/C=C\c1ccncc1
Product: [CH2-][S+]1CC(=O)C(Cc2ccncc2)O1
Barrier: 68.9 ± 1.0 kcal/mol
Reaction energy: 13.5 ± 1.0 kcal/mol

---

Reactant: C/C(O)=C/CP.N=C(CN)NO
Product: C[C@H](O)[C@@H](CP)N/C(CN)=N\O
Barrier: 42.9 ± 0.8 kcal/mol
Reaction energy: -19.9 ± 0.8 kcal/mol

Reactant: C/C(O)=C/CP.N=C(CN)NO
Product: CC(=O)[C@H](CP)N[C@H](CN)NO
Barrier: 50.0 ± 0.9 kcal/mol
Reaction energy: -12.2 ± 0.8 kcal/mol

---

Reactant: CC(=O)/C=C/C=O.O=[O+][O-]
Product: CC(=O)[C@H]1OOO[C@@H]1C=O
Barrier: 4.7 ± 0.4 kcal/mol
Reaction energy: -49.2 ± 0.4 kcal/mol

---

Reactant: C#CCCC(=O)C=C.F
Product: C=CC(=O)CCC(=C)F
Barrier: 45.9 ± 0.6 kcal/mol
Reaction energy: -27.5 ± 0.6 kcal/mol

Reactant: C#CCCC(=O)C=C.F
Product: C#CCCC(=O)CCF
Barrier: 48.1 ± 0.6 kcal/mol
Reaction energy: -11.6 ± 0.6 kcal/mol

Reactant: C#CCCC(=O)C=C.F
Product: C#CCCC(=O)C(C)F
Barrier: 50.0 ± 0.6 kcal/mol
Reaction energy: -13.5 ± 0.6 kcal/mol

Reactant: C#CCCC(=O)C=C.F
Product: C=CC(=O)CC/C=C/F
Barrier: 53.1 ± 0.6 kcal/mol
Reaction energy: -23.3 ± 0.6 kcal/mol

---

Reactant: C=N[C@H](C)[C@H]1C[C@H]1O
Product: C[C@H]1NCO[C@@H]2C[C@H]12
Barrier: 50.1 ± 0.6 kcal/mol
Reaction energy: -7.6 ± 0.6 kcal/mol

Reactant: C=N[C@H](C)[C@H]1C[C@H]1O
Product: C=NC(C)C(=C)CO
Barrier: 65.4 ± 0.6 kcal/mol
Reaction energy: -6.7 ± 0.6 kcal/mol

Reactant: C=N[C@H](C)[C@H]1C[C@H]1O
Product: C/C=N/C.OC1C=C1
Barrier: 66.6 ± 0.6 kcal/mol
Reaction energy: 44.7 ± 0.6 kcal/mol

Reactant: C=N[C@H](C)[C@H]1C[C@H]1O
Product: C=NC(C)/C(C)=C\O
Barrier: 67.8 ± 0.6 kcal/mol
Reaction energy: -14.1 ± 0.6 kcal/mol

Reactant: C=N[C@H](C)[C@H]1C[C@H]1O
Product: C=N[C@H](C)[C@@H](C)C=O
Barrier: 71.0 ± 0.6 kcal/mol
Reaction energy: -17.4 ± 0.6 kcal/mol

Reactant: C=N[C@H](C)[C@H]1C[C@H]1O
Product: C=NC(C)C1C=C1.O
Barrier: 84.6 ± 0.6 kcal/mol
Reaction energy: 38.6 ± 0.6 kcal/mol

---

Reactant: CC(=O)C(=C=O)C1CC1
Product: CC1=C(C2CC2)C(=O)O1
Barrier: 16.1 ± 0.4 kcal/mol
Reaction energy: 11.8 ± 0.4 kcal/mol

Reactant: CC(=O)C(=C=O)C1CC1
Product: O=CC1(C2CC2)CC1=O
Barrier: 65.9 ± 2.0 kcal/mol
Reaction energy: 29.1 ± 0.4 kcal/mol

Reactant: CC(=O)C(=C=O)C1CC1
Product: O=C/C(=C1\CO1)C1CC1
Barrier: 66.2 ± 0.4 kcal/mol
Reaction energy: 36.6 ± 0.4 kcal/mol

Reactant: CC(=O)C(=C=O)C1CC1
Product: C=C(O)C(=C=O)C1CC1
Barrier: 66.6 ± 0.4 kcal/mol
Reaction energy: 14.4 ± 0.4 kcal/mol

Reactant: CC(=O)C(=C=O)C1CC1
Product: C1=CC1.CC(O)=C=C=O
Barrier: 81.0 ± 0.4 kcal/mol
Reaction energy: 70.2 ± 0.4 kcal/mol

Reactant: CC(=O)C(=C=O)C1CC1
Product: CC(=O)[C@H]1C(=O)[C@@H]2C[C@H]12
Barrier: 99.2 ± 0.4 kcal/mol
Reaction energy: 2.7 ± 0.4 kcal/mol

---

Reactant: N#CCCC(O)(C#N)C#N
Product: N#CC1(C#N)CCC(=N)O1
Barrier: 60.5 ± 0.7 kcal/mol
Reaction energy: -2.7 ± 0.7 kcal/mol

Reactant: N#CCCC(O)(C#N)C#N
Product: C=CC#N.N#CC(O)=C=N
Barrier: 66.9 ± 0.7 kcal/mol
Reaction energy: 48.2 ± 0.7 kcal/mol

Reactant: N#CCCC(O)(C#N)C#N
Product: N#CCCC(=O)C#N.[C-]#[NH+]
Barrier: 68.5 ± 0.7 kcal/mol
Reaction energy: 26.1 ± 0.7 kcal/mol

Reactant: N#CCCC(O)(C#N)C#N
Product: N#CCC=C(C#N)C#N.O
Barrier: 74.6 ± 0.7 kcal/mol
Reaction energy: 7.5 ± 0.7 kcal/mol

Reactant: N#CCCC(O)(C#N)C#N
Product: N#CC(O)(C#N)CC=C=N
Barrier: 91.7 ± 0.7 kcal/mol
Reaction energy: 24.1 ± 0.7 kcal/mol

Reactant: N#CCCC(O)(C#N)C#N
Product: CCC#N.N#CC(=O)C#N
Barrier: 102.5 ± 0.7 kcal/mol
Reaction energy: 20.2 ± 0.7 kcal/mol

---

Reactant: C=CC(=O)CCF.FB(F)F
Product: C=CC(F)(CCF)OB(F)F
Barrier: 15.7 ± 0.8 kcal/mol
Reaction energy: -0.1 ± 0.8 kcal/mol

Reactant: C=CC(=O)CCF.FB(F)F
Product: O=C(CCF)C(CF)B(F)F
Barrier: 36.2 ± 0.8 kcal/mol
Reaction energy: 19.5 ± 0.8 kcal/mol